Loss of ethanol, calculated (gas phase, electronic energies; products apart; closed-shell steps only; ±3 kJ/mol)

reaction energy in kJ/mol
CCOC(C)(NC)OC | C/N=C(/C)OC.CCO | 52
CCOC(C)(N)/C(C)=C/Cl | CC(=N)/C(C)=C/Cl.CCO | 56
C=NSC(N)OCC | C=NSC=N.CCO | 56
CCOC(N)CC | CCC=N.CCO | 72
CCOCN(C)CC=O | CCO.[CH]N(C)CC=O | 207
CCO/C(=C/CS)C(C)C | CC(C)C#CCS.CCO | 138
C[BH-](C)N(C#[NH+])CCCO | C=[N+](C#N)[BH-](C)C.CCO | 96
N=C(CCO)C(=O)CN | CCO.N#CC(=O)CN | 60
CC(=O)C[C@H]1C(=O)N[C@H]1CCO | CC(=O)CC1C=NC1=O.CCO | 156